Calculated reactions and barriers (gas phase, electronic energies)

CC(C)C[C:3]1(C)C(=[CH2:1])[O:2]1>>CC(C)C[C:3]1(C)C(=[O:2])[CH2:1]1
broken O2–C3; formed C1–C3
barrier 121 ± 9 kJ/mol; ΔE -21 ± 2 kJ/mol

C=[C:1]1[O:2][C:3]1(CC(C)C)[CH3:4]>>C=[C:1]([C:3](CC(C)C)=[O:2])[CH3:4]
broken C1–O2, C3–C4; formed C1–C4
barrier 289 ± 2 kJ/mol; ΔE -126 ± 2 kJ/mol

C=[C:1]1[O:2][C:3]1(C)[CH2:4]C(C)C>>C=[C:1]([C:3](C)=[O:2])[CH2:4]C(C)C
broken C1–O2, C3–C4; formed C1–C4
barrier 307 ± 2 kJ/mol; ΔE -124 ± 2 kJ/mol

CC(C)CC1(C)[C:2](=[CH2:1])[O:3]1>>CC(C)CC(C)([C:2]#[CH:1])[OH:3]
broken C1–H4, C2–O3; formed O3–H4
barrier 331 ± 2 kJ/mol; ΔE 4 ± 2 kJ/mol

CC1=C(C#N)[O:2][CH2:1]C=C1>>C/C(=C/C=[CH2:1])C(C#N)=[O:2]
broken C1–O2
barrier 119 ± 3 kJ/mol; ΔE 23 ± 3 kJ/mol

CC1=[C:2](C#N)O[CH2:1]C=C1>>CC1=CC=[CH:1]O[CH:2]1C#N
broken C1–H3; formed C2–H3
barrier 208 ± 3 kJ/mol; ΔE 7 ± 3 kJ/mol

C(C1=C([CH3:1])C=CCO1)#[N:2]>>C(=C1OCC=CC1=[CH2:1])=[NH:2]
broken C1–H3; formed N2–H3
barrier 269 ± 3 kJ/mol; ΔE 138 ± 3 kJ/mol

N#C[C:2]1=C([CH3:1])C=CCO1>>N#C[CH:2]1OCC=CC1=[CH2:1]
broken C1–H3; formed C2–H3
barrier 360 ± 3 kJ/mol; ΔE 26 ± 3 kJ/mol

CC1=C(C#[N:2])O[CH2:1]C=C1>>CC1=CC=[CH:1]OC1=C=[NH:2]
broken C1–H3; formed N2–H3
barrier 365 ± 9 kJ/mol; ΔE 107 ± 3 kJ/mol